Lowest calculated barriers found (gas phase, no zero-point energy; products apart; from a machine-learned potential, ±0.7 kcal/mol)

{
 "reactant": "C=NC(N)C(=O)NC",
 "reactions_kcal_mol": [
  {
   "product": "C=NC(N)/C(O)=N\\C",
   "reaction_energy": 18,
   "barrier": 51,
   "type": "[1,3] hydrogen shift"
  },
  {
   "product": "C/N=C/N.CN=C=O",
   "reaction_energy": 9,
   "barrier": 63
  },
  {
   "product": "C/N=C\\N.CN=C=O",
   "reaction_energy": 11,
   "barrier": 64
  },
  {
   "product": "C=NCN.CN=C=O",
   "reaction_energy": 22,
   "barrier": 98
  }
 ]
}

---

{
 "reactant": "C/C(N)=N\\CC(CF)CF",
 "reactions_kcal_mol": [
  {
   "product": "CC(=N)NCC(CF)CF",
   "reaction_energy": -2,
   "barrier": 45,
   "type": "[1,3] hydrogen shift"
  },
  {
   "product": "C=C(CF)C/N=C(\\C)N.F",
   "reaction_energy": 14,
   "barrier": 64,
   "type": "loss of hydrogen fluoride"
  },
  {
   "product": "C=NC(C)N.F/C=C\\CF",
   "reaction_energy": 39,
   "barrier": 73
  },
  {
   "product": "C=NC(=C)N.FCCCF",
   "reaction_energy": 33,
   "barrier": 80
  },
  {
   "product": "C.N=C=NCC(CF)CF",
   "reaction_energy": 21,
   "barrier": 97,
   "type": "loss of methane"
  }
 ]
}